Lowest calculated barriers found (gas phase, electronic energies; reactants and products apart; machine-learned potential, ±1.8 kJ/mol)

reactant: BO.FCCF
product: OBC(F)CF.[H][H]
barrier: 195 kJ/mol
reaction energy: 7 kJ/mol

reactant: BO.FCCF
product: F[BH2-][OH+]CCF
barrier: 208 kJ/mol
reaction energy: -58 kJ/mol

reactant: BO.FCCF
product: CCF.OBF
barrier: 226 kJ/mol
reaction energy: -244 kJ/mol

reactant: BO.FCCF
product: BOCCF.F
barrier: 278 kJ/mol
reaction energy: -10 kJ/mol